Loss of water, calculated (gas phase, no zero-point energy; products apart; closed-shell steps only)

(barrier, reaction energy; kJ/mol)
CC(C)/C(O)=C/NO | CC(C)C(=O)C=N.O | 74 ± 2 | -142 ± 2
CCN(C1=C(O)C1)C(N)O | CCN(C=N)C1=C(O)C1.O | 196 ± 3 | +34 ± 3
CC(C)(O)CNSO | CC1(C)CNSO1.O | 199 ± 2 | +48 ± 2
NCSN(O)CCCl | NCS/N=C/CCl.O | 200 ± 2 | -101 ± 2
CC1(CF)NCN(O)O1 | CC1(CF)NC=NO1.O | 217 ± 3 | -101 ± 3
C#CCC(N)(O)O | C#CCC(=N)O.O | 224 ± 2 | +34 ± 2
OCCC1CCCC1 | C=CC1CCCC1.O | 298 ± 1 | +46 ± 1
N#C[C@@H]1CC[C@H](CO)C1 | C=C1CCC(C#N)C1.O | 306 ± 3 | +45 ± 3